Calculated reactions (gas phase, no zero-point energy; relative to separate molecules)

CS.FCC1CO1
1. CSCC(O)CF; Ea = 214 ± 2 kJ/mol
2. CSCC1CO1.F; Ea = 269 ± 2 kJ/mol

* * *

C=[N+]=[N-].FCC(F)F
1. C/N=N\C(F)C(F)F; Ea = 181 ± 2 kJ/mol
2. C=NNC(F)C(F)F; Ea = 249 ± 2 kJ/mol
3. N=NCC(F)(F)CF; Ea = 256 ± 2 kJ/mol

* * *

C=C(S)C(N)(CC)SC
1. C=C(S)C(=N)CC.CS; Ea = 197 ± 3 kJ/mol
2. CCC(N)(SC)C(C)=S; Ea = 240 ± 3 kJ/mol
3. C=C.CS/C(N)=C(/C)S; Ea = 272 ± 3 kJ/mol
4. C=C(S)/C(=C\C)SC.N; Ea = 332 ± 3 kJ/mol
5. C=CS.CCC(=N)SC; Ea = 340 ± 3 kJ/mol

* * *

C=CCF.O=COO
1. FCC1CO1.O=CO; Ea = 82 ± 2 kJ/mol

* * *

ClC1C=CNO1.O=C1OC2NN12
1. O=C1O[C@@H]2N1N2[C@H]1C[C@H](Cl)ON1; Ea = 166 ± 4 kJ/mol

* * *

CCOC#CSC
1. C=C.CSC=C=O; Ea = 131 ± 2 kJ/mol
2. CCOC(C)=C=S; Ea = 257 ± 9 kJ/mol